[1,3] shift of a group, calculated (gas phase, no zero-point energy; closed-shell steps only)

(barrier, reaction energy; kcal/mol)
CC[C@@H]1C(=S)[C@H]1P → CC/C=C1\SC1P: 23.0 ± 0.5, -8.6 ± 0.5
N#COCN → NCN=C=O: 27.6 ± 0.4, -20.3 ± 0.3
O=C(CO)C(O)[SiH3] → O/C=C(/CO)O[SiH3]: 37.0 ± 0.5, -10.5 ± 0.5
Cn1[c-][n+](C)cc1CCl → C=C1C(Cl)N(C)[C]N1C: 41.4 ± 0.6, 11.4 ± 0.6
CC=C=C(C)Br → CC#CC(C)Br: 46.8 ± 2.0, -1.0 ± 0.4
CO/C(F)=N\P(F)Br → COC(F)(F)/N=P/Br: 52.3 ± 0.6, 26.9 ± 0.6
FC#CC1(OP)CO1 → FC(=C=C1CO1)OP: 53.4 ± 0.6, -10.8 ± 0.6
C#C[C@@]1(O)C[C@H](Cl)O1 → OC1=C=COC(Cl)C1: 55.8 ± 0.6, 1.3 ± 0.6
OC(S)(C#CCl)CF → OC(Cl)=C=C(S)CF: 60.3 ± 0.6, -8.0 ± 0.6
C#CC1(C)CO1 → CC1=C=COC1: 62.1 ± 0.2, 12.4 ± 0.2
FC1=NCC1Br → FC1=CCN1Br: 63.2 ± 2.1, 30.0 ± 0.4
C=C=C(C#N)CC(C)NC → C=C(C#N)C(=C)C(C)NC: 71.5 ± 0.7, -12.2 ± 0.7
OCC1=C(Cl)CNS1 → C=C1[C-](Cl)CN[S+]1O: 81.0 ± 2.1, 64.8 ± 2.1